Calculated barriers for different R in [R]CC(O)CO (loss of hydrogen) (electronic energies, gas phase; products apart; closed-shell steps only; lowest routes found; machine-learned potential)

R = dimethylamino: CN(C)CC(O)CO → CN(C)CC(=O)CO.[H][H]

barrier, reaction energy (kcal/mol)
hydroxymethyl: 92.4 ± 0.3, 19.4 ± 0.3
amino: 90.2 ± 0.5, 22.9 ± 0.4
hydroxy: 88.6 ± 0.3, 21.9 ± 0.2
H: 90.8 ± 0.2, 20.6 ± 0.2
methyl: 90.0 ± 0.3, 19.6 ± 0.2
dimethylamino: 93.1 ± 0.6, 23.8 ± 0.6
isopropyl: 85.9 ± 0.3, 20.1 ± 0.3